Computed reactions and their energies (electronic energies, gas phase; products apart; closed-shell steps only; machine-learned potential)

Reactant: CC#CCC(=O)C(O)COC
Product: CC#CC[C@]1(O)O[C@H]1COC
Reaction energy: +18.1 ± 0.5 kcal/mol

Reactant: CC#CCC(=O)C(O)COC
Product: C=C(O)C(=O)CC#CC.CO
Reaction energy: +8.8 ± 0.4 kcal/mol

Reactant: CC#CCC(=O)C(O)COC
Product: COC[C@H](O)[C@@H]1C=C=C(C)O1
Reaction energy: +37.0 ± 0.4 kcal/mol

Reactant: CC#CCC(=O)C(O)COC
Product: CC#C/C=C(/O)C(O)COC
Reaction energy: +5.6 ± 0.5 kcal/mol

Reactant: CC#CCC(=O)C(O)COC
Product: CC#CCC(=O)/C=C/OC.O
Reaction energy: +7.5 ± 0.4 kcal/mol

---

Reactant: CC(=O)CC(=O)C(O)c1ccc(N)cc1
Product: CC(=O)CC(=O)C(O)C1=CCC(=N)C=C1
Reaction energy: +28.1 ± 1.1 kcal/mol

---

Reactant: C[C@H]1P[C@]2(Cl)CC[C@@]12Br
Product: CC1C23CCC2(Cl)[PH]13Br
Reaction energy: +2.2 ± 0.7 kcal/mol

Reactant: C[C@H]1P[C@]2(Cl)CC[C@@]12Br
Product: CC(PBr)C1=C(Cl)CC1
Reaction energy: -55.8 ± 0.6 kcal/mol

Reactant: C[C@H]1P[C@]2(Cl)CC[C@@]12Br
Product: C[C@H]1P=C2CC[C@]21Br.Cl
Reaction energy: -11.0 ± 0.6 kcal/mol

Reactant: C[C@H]1P[C@]2(Cl)CC[C@@]12Br
Product: C/C=C(/Br)CCC(=P)Cl
Reaction energy: -43.0 ± 0.6 kcal/mol